[1,2] shift of a group, calculated (gas phase, electronic energies; closed-shell steps only; machine-learned potential)

(reaction energy, barrier; kcal/mol)
C=CC([O-])(C=C)P(C)C | C=C[C-](C=C)OP(C)C | -3.7 ± 0.7 | 26.7 ± 2.1
CS[CH-]C#N | CC([S-])C#N | -23.2 ± 0.4 | 37.3 ± 2.0
C=CC([O-])(C=C)c1ccncc1 | C=COC(C=C)=C1C=C[N-]C=C1 | -0.6 ± 0.8 | 32.7 ± 0.9
CC1=CC23O[S+]2[C-]3C1(C)Cl | CC1=C2[S+]3OC23[CH-]C1(C)Cl | -2.5 ± 0.7 | 25.4 ± 0.8
C=CC([O-])(C=C)c1ccc(Cl)cc1 | C=CO[C-](C=C)c1ccc(Cl)cc1 | +3.8 ± 0.9 | 33.6 ± 1.0
CC1=CC23O[S+]2[C-]3C1(C)Cl | CC1=CC23O[S+]2C3(C)[C-]1Cl | -4.5 ± 0.7 | 55.2 ± 0.8